Loss of hydrogen sulfide: 6 computed examples (gas phase, no zero-point energy; products apart; closed-shell steps only; machine-learned potential, ±2 kJ/mol)

(reaction energy; kJ/mol)
- CCOC1(C(C)(F)S)CC1 → C=C(F)C1(OCC)CC1.S: +89
- CN[C@@H](C)[C@H](S)NC → C/N=C\C(C)NC.S: +79
- CC#CCC(C)(CC)NCS → C=NC(C)(CC)CC#CC.S: +77
- C=CC(CC)CS → C=CC(=C)CC.S: +69
- CC(CS)SC1CC1 → C=C(C)SC1CC1.S: +81
- CCC(C)(C)C(C)S → C=CC(C)(C)CC.S: +85